Calculated reactions, lowest barriers found (gas phase, electronic energies; reactants and products apart; closed-shell steps only)

**CC(C)/N=C(\F)NN**

| product | barrier (eV) | reaction energy (eV) | kind |
|---|---|---|---|
| CC(C)N=C=NN.F | 2.00 ± 0.02 | 0.99 ± 0.02 | loss of hydrogen fluoride |
| CC(C)N/C(F)=N/N | 2.28 ± 0.02 | 0.01 ± 0.02 | [1,3] hydrogen shift |
| CC(C)F.N#CNN | 3.79 ± 0.03 | 0.87 ± 0.02 |  |

**CC(C)C(N)(O)SN**

| product | barrier (eV) | reaction energy (eV) | kind |
|---|---|---|---|
| CC(C)C(N)=O.NS | 1.17 ± 0.02 | 0.00 ± 0.02 |  |
| CC(C)C(=O)SN.N | 1.67 ± 0.02 | -0.05 ± 0.02 | loss of ammonia |
| CC(C)=C(N)O.NS | 2.30 ± 0.03 | 1.03 ± 0.03 |  |
| CCC.NSC(N)=O | 3.62 ± 0.02 | -0.22 ± 0.02 |  |

**COCOC(N)(F)Cl**

| product | barrier (eV) | reaction energy (eV) | kind |
|---|---|---|---|
| COCOC(=N)F.Cl | 1.20 ± 0.02 | 0.37 ± 0.02 | loss of hydrogen chloride |
| COCOC(=N)Cl.F | 2.04 ± 0.03 | 0.57 ± 0.02 | loss of hydrogen fluoride |
| COCO.N=C(F)Cl | 2.84 ± 0.02 | 0.81 ± 0.02 |  |

**CC1N/C1=N\CNO**

| product | barrier (eV) | reaction energy (eV) | kind |
|---|---|---|---|
| CC1N=C1[N-]C[NH2+]O | 1.03 ± 0.02 | 0.87 ± 0.03 | [1,5] hydrogen shift |
| CC1N=C1NC[NH2+][O-] | 1.98 ± 0.02 | 0.48 ± 0.02 |  |
| C/C=C(N)\N=C/NO | 2.29 ± 0.09 | -1.30 ± 0.02 |  |
| CC1N/C1=N\C=N.O | 3.01 ± 0.03 | -1.38 ± 0.02 | loss of water |

**C=C/N=C(\C)C1CO1**

| product | barrier (eV) | reaction energy (eV) | kind |
|---|---|---|---|
| C=C(/N=C\C)C1CO1 | 1.80 ± 0.02 | 0.13 ± 0.02 | [1,5] hydrogen shift |
| C[C@@]1([C@H]2CO2)CC=N1 | 1.92 ± 0.02 | 0.31 ± 0.02 | ring closure (ring of 4) |
| C=C=N/C(C)=C/CO | 3.84 ± 0.03 | -0.14 ± 0.02 |  |
| C=C=N/C(C)=C/OC | 4.17 ± 0.02 | 0.14 ± 0.02 |  |

**Br/C=C1/OCS1.C=C1CCC1P**

| product | barrier (eV) | reaction energy (eV) | kind |
|---|---|---|---|
| P[C@@H]1CC=C1C[C@]1(CBr)OCS1 | 1.73 ± 0.04 | -1.12 ± 0.04 | addition |